Substituent effects on [R]CS with ozone (addition), computed (electronic energies, gas phase; relative to separate molecules; lowest routes found)

R = trifluoromethyl: FC(F)(F)CS.O=[O+][O-] → OOOC(S)C(F)(F)F

barrier, reaction energy (kcal/mol)
R = propynyl, 16.6 ± 2.1, -43.2 ± 0.6
R = vinyl, 17.5 ± 2.9, -44.4 ± 1.8
R = acetyl, 17.9 ± 2.1, -43.1 ± 0.6
R = difluoromethyl, 22.8 ± 2.1, -41.9 ± 0.6
R = trifluoromethoxy, 24.0 ± 2.2, -44.9 ± 0.9
R = trifluoromethyl, 25.3 ± 2.1, -39.6 ± 0.7